Computed reactions and their energies (gas phase, electronic energies; products apart; from a machine-learned potential, ±3 kJ/mol)

Start: CNC[C@@]1(C)C[C@@]1(S)OC

| product | reaction energy (kJ/mol) | kind |
|---|---|---|
| CNCC1(C)CC1=S.CO | +96 | loss of methanol |
| CNCC(C)(C)C(=S)OC | -103 |  |
| CNCC(C)CC(=S)OC | -103 |  |
| CNCC1(C)C=C1S.CO | +164 | loss of methanol |
| CNCC1(C)CC1=O.CS | +68 | loss of methanethiol |